Calculated reactions (electronic energies, gas phase; from a machine-learned potential, ±0.6 kcal/mol)

Reactant: COC(C)C(O)(O)P
Product: COC(C)C(=O)P.O
Barrier: 43.8 kcal/mol

Reactant: COC(C)C(O)(O)P
Product: COC(C)C(O)=P.O
Barrier: 48.9 kcal/mol

Reactant: COC(C)C(O)(O)P
Product: COC(C)C(=O)O.P
Barrier: 53.3 kcal/mol

Reactant: COC(C)C(O)(O)P
Product: CCOC.O=C(O)P
Barrier: 85.6 kcal/mol